Computed reactions, easiest found (electronic energies, gas phase; reactants and products apart; closed-shell steps only; from a machine-learned potential)

reaction, reaction energy, barrier (kcal/mol)
C/C=N/CC(=O)F>>C=C(O)F.CC#N,19.1 ± 0.5,59.3 ± 0.5
C/C=N/CC(=O)F>>C/C=N/C=C=O.F,30.4 ± 0.5,61.6 ± 0.5
C/C=N/CC(=O)F>>C/C=[NH+]/C=C(\[O-])F,14.2 ± 0.5,64.0 ± 0.5
C/C=N/CC(=O)F>>C=CNCC(=O)F,4.8 ± 0.5,68.6 ± 0.5
C/C=N/CC(=O)F>>C[C@H]1N=C[C@H](F)O1,4.1 ± 0.5,73.9 ± 0.5
C/C=N/CC(=O)F>>C/C=N/C=C(/O)F,20.3 ± 0.5,74.8 ± 0.5
CC1(OCCl)CC1=N>>C=C(N)C(=C)OCCl,-23.0 ± 0.6,40.1 ± 0.6
CC1(OCCl)CC1=N>>C=C(OCCl)C(C)=N,-27.3 ± 0.6,51.1 ± 2.1
CC1(OCCl)CC1=N>>C=C(C)C#N.C=O.Cl,-10.4 ± 0.6,51.5 ± 0.6
CC1(OCCl)CC1=N>>C[C@]12C[C-]1[NH2+][C@@H](Cl)O2,36.2 ± 0.6,53.5 ± 2.1
CC1(OCCl)CC1=N>>CC1(Cl)OCCC1=N,-44.8 ± 0.6,65.6 ± 2.1
CC1(OCCl)CC1=N>>CC1=CC1=N.OCCl,21.5 ± 0.6,66.9 ± 0.6
CC1(OCCl)CC1=N>>CC(CC#N)OCCl,-40.9 ± 0.6,74.2 ± 0.6
CC1(OCCl)CC1=N>>C=C1CC1=N.OCCl,25.3 ± 0.6,76.7 ± 0.6
CC1(OCCl)CC1=N>>C=O.CC1(Cl)CC1=N,12.9 ± 0.6,78.5 ± 0.6
CC1(OCCl)CC1=N>>CC(C)(C#N)OCCl,-39.0 ± 0.6,78.7 ± 0.6
CC/C(F)=C(/Cl)Br>>CC=C=C(Cl)Br.F,24.9 ± 0.5,78.7 ± 0.5
CC/C(F)=C(/Cl)Br>>C/C=C(\F)C(Cl)Br,-2.3 ± 0.5,79.2 ± 0.5
CC/C(F)=C(/Cl)Br>>FC1(C(Cl)Br)CC1,6.4 ± 0.5,87.2 ± 2.1
C#CC(C)(O)Br.CC(F)=C=C=O>>C=C(F)C(=C=O)C(=C)C(C)(O)Br,-48.5 ± 0.8,28.2 ± 0.9
C#CC(C)(O)Br.CC(F)=C=C=O>>C=C(F)C(=C=O)/C=C/C(C)(O)Br,-50.7 ± 0.8,29.7 ± 0.9
C#CC(C)(O)Br.CC(F)=C=C=O>>C[C@](O)(Br)C1=COC#C[C@]1(C)F,15.8 ± 0.8,50.7 ± 0.8
C=CNC(O)(B(N)O)C(=C)C>>C/C(CCC=N)=C(\O)B(N)O,-8.8 ± 0.8,37.9 ± 0.8
C=CNC(O)(B(N)O)C(=C)C>>C=C1C[C@H](C)N[C@@]1(O)B(N)O,-15.1 ± 0.8,58.4 ± 0.8
C=CNC(O)(B(N)O)C(=C)C>>C=C(C)C1(O)NCCOB1N,-3.5 ± 0.8,80.4 ± 0.8
CCN(CCC(C)C)OC>>COCN(C)CCC(C)C,-24.2 ± 0.7,90.3 ± 0.7
O=C1CCNCN1>>OC1=NCNCC1,8.6 ± 0.5,45.1 ± 0.5
O=C1CCNCN1>>C=NCCC(=N)O,20.3 ± 0.5,52.6 ± 0.5
O=C1CCNCN1>>[O-]C1=NC[NH2+]CC1,43.1 ± 0.5,61.1 ± 0.5
O=C1CCNCN1>>C=NCCC(N)=O,8.4 ± 0.5,61.5 ± 0.5
O=C1CCNCN1>>[O-]C1=CC[NH2+]CN1,52.3 ± 0.5,65.9 ± 0.5
O=C1CCNCN1>>C=NCNC(=C)O,38.8 ± 0.5,70.5 ± 0.5
O=C1CCNCN1>>C=NCNC(C)=O,13.2 ± 0.5,109.8 ± 0.5
C#CC(=S)CO.CSCC(C)O>>C#CC(S)(CO)[S+]([CH2-])CC(C)O,31.1 ± 0.8,32.8 ± 0.8
COC1(Br)COC(=O)O1>>Br.COc1coc(=O)o1,25.8 ± 0.7,35.7 ± 0.6
COC1(Br)COC(=O)O1>>COC(=O)OCC(=O)Br,-4.1 ± 0.6,54.8 ± 0.6
COC1(Br)COC(=O)O1>>O=C1COC(Br)(CO)O1,1.6 ± 0.6,93.7 ± 0.6
COC1(Br)COC(=O)O1>>COC(Br)(C=O)OC=O,21.8 ± 0.6,95.2 ± 0.6
N[C@H](O)S[C@]1(O)C[C@@]1(N)S>>N.N[C@@]1(S)C[C@@]1(O)SC=O,4.0 ± 0.7,40.4 ± 0.7
N[C@H](O)S[C@]1(O)C[C@@]1(N)S>>NC(=S)C[C]SC(N)O.O,28.4 ± 0.7,47.2 ± 0.7
N[C@H](O)S[C@]1(O)C[C@@]1(N)S>>N=CS[C@]1(O)C[C@@]1(N)S.O,8.6 ± 0.7,55.5 ± 0.7
N[C@H](O)S[C@]1(O)C[C@@]1(N)S>>C[C@@](N)(S)C(=O)S[C@H](N)O,-29.9 ± 0.7,57.0 ± 2.1
CC(C)=CF.O=c1cco[nH]1>>CC(C)(CF)Oc1ccon1,-19.5 ± 0.8,29.1 ± 0.8
CC(C)=CF.O=c1cco[nH]1>>C=C(C)[C@H](F)[C@@H]1CC(=O)NO1,-13.3 ± 0.8,38.8 ± 0.8
CC(C)=CF.O=c1cco[nH]1>>CC(C)C(F)n1occc1=O,-26.9 ± 0.8,47.9 ± 0.8
CC(C)=CF.O=c1cco[nH]1>>C=C(C)[C@H](F)[C@@]1(O)C=CON1,4.1 ± 0.8,50.7 ± 0.8
CC(C)=CF.O=c1cco[nH]1>>CC(C)C(F)OC1=C=CON1,29.6 ± 0.8,67.1 ± 0.8
CC(C)=CF.O=c1cco[nH]1>>CC1(C)OC2=C[C@H](ON2)[C@H]1F,56.4 ± 0.8,68.2 ± 0.8
CC(C)=CF.O=c1cco[nH]1>>CC1(C)[C@H](F)OC2=C[C@@H]1ON2,53.7 ± 0.8,71.8 ± 0.8
C/N=N/CCS.O=C/C=C1/CN1>>C/N=[N+](/CCS)C1(/C=C\[O-])CN1,7.9 ± 0.8,18.7 ± 0.8
C/N=N/CCS.O=C/C=C1/CN1>>CN(/N=C\CS)[C@H](C=O)[C@@H]1CN1,-21.2 ± 0.9,36.6 ± 0.9
C/N=N/CCS.O=C/C=C1/CN1>>C/N=N/[C@H](CS)[C@]1(/C=C\O)CN1,-28.4 ± 0.8,53.9 ± 0.9